Isomers by computed energy, kcal/mol (gas phase, electronic energies; best shapes found; from a machine-learned potential, ±0.6 kcal/mol)

isomer,energy
CNC1CN=C(C)C1,0
C/N=C(/C)CC(C)=N,6
C=C(CC(C)=N)NC,6
C=C(N)CC(=C)NC,9
C=C1CC(C)(N)N1C,15

isomer,energy
CSN(C)C(C)(C)C(C)=N,0
CSN1CC(C)(N)C1(C)C,1
C=C(C)C(C)(N)CNSC,1

isomer,energy
N[C@@]1(Br)C/C(=N\[SiH3])O[C@@]1(F)Cl,0
N[C@@](Br)(C[SiH3])[C@](F)(Cl)N=C=O,8
N=C1N[C@@](Br)(C[SiH3])[C@](F)(Cl)O1,8
N#CO[C@@](F)(Cl)[C@](N)(Br)C[SiH3],36

isomer,energy
CNCN(C)C(=S)OC,0
CNC/N=C(\OC)SC,11
CNCN([C]SC)OC,74

isomer,energy
CC1=CCC(C(=S)Br)S1,0
CC1=CC/C(=C(\S)Br)S1,0
CC(=S)/C=C\CC(=S)Br,17
CC(=S)/C=C\C=C(/S)Br,18
CC1=C[CH-]C2C(Br)S[S+]12,25

isomer,energy
C=CC(=C)/C(N)=C(\C)Cl,0
C=C(Cl)C(=N)/C(C)=C\C,1
C=C(Cl)C(=N)/C(C)=C/C,1
C=C/C(C)=C(\N)C(=C)Cl,3